Computed barriers and reaction energies (gas phase, electronic energies; relative to separate molecules; machine-learned potential, ±0.8 kcal/mol)

reactant: F/[CH:1]=[CH:2]/C1BC1.N[PH:3][C@H]1N[C@@H]1O
product: N[P:3]([C@H]1N[C@@H]1O)[C@H:1](F)[CH2:2][C@@H]1BC1
bonds: broken P3–H4; formed C1–P3, C2–H4
barrier: 36.4 kcal/mol
reaction energy: -26.4 kcal/mol

reactant: F/[CH:1]=[CH:2]/C1BC1.NP[C@H]1N[C@@H]1[OH:3]
product: NP[C@H]1N[C@@H]1[O:3][C@@H:2]([C@@H]1BC1)[CH2:1]F
bonds: broken O3–H4; formed C1–H4, C2–O3
barrier: 56.9 kcal/mol
reaction energy: -20.8 kcal/mol